Calculated reaction energies (gas phase, no zero-point energy; products apart; closed-shell steps only; from a machine-learned potential)

# C[C@H](P)[C@H]1NO1

| product | reaction energy (kcal/mol) | kind |
|---|---|---|
| CC(P)NC=O | -58.6 ± 0.4 |  |
| CC(P)C(N)=O | -69.3 ± 0.4 |  |
| CC(C=O)[PH2]=N | -39.6 ± 0.4 |  |

# C/C(Br)=C/C=C=O

| product | reaction energy (kcal/mol) | kind |
|---|---|---|
| CC1(Br)C=CC1=O | 4.1 ± 0.5 | ring closure (ring of 4) |
| CC(Br)C1=CC1=O | 25.1 ± 0.5 |  |
| Br.C=C=CC=C=O | 37.4 ± 0.6 | loss of hydrogen bromide |
| CC1=CC1C(=O)Br | 19.0 ± 0.5 |  |
| C=C(Br)C1C=C1O | 45.4 ± 0.5 |  |
| C/C(Br)=C/C#CO | 31.4 ± 0.5 |  |

# COCC[SiH2]OC

| product | reaction energy (kcal/mol) | kind |
|---|---|---|
| C=C[SiH2]OC.CO | 17.3 ± 0.5 | loss of methanol |
| C=COC.CO[SiH3] | 29.0 ± 0.5 |  |
| C=O.COCC[SiH3] | 48.1 ± 0.5 | loss of formaldehyde |
| CCCO[SiH2]OC | -37.4 ± 0.5 |  |

# C=C/N=C(/CN)SN

| product | reaction energy (kcal/mol) | kind |
|---|---|---|
| NC/C=N\C(=S)CN | -6.3 ± 0.6 | [1,5] shift of a group |
| NCC1(SN)CC=N1 | 8.6 ± 0.6 | ring closure (ring of 4) |
| C/C=N\C1(SN)CN1 | 15.8 ± 0.6 |  |
| C=C=NC(=S)CN.N | 16.4 ± 0.6 | loss of ammonia |

# FC(F)(F)c1ccc(C[SiH2]C2CO2)cc1

| product | reaction energy (kcal/mol) | kind |
|---|---|---|
| OC/C=[SiH]\Cc1ccc(C(F)(F)F)cc1 | 5.8 ± 1.1 |  |

# C/C([SiH3])=N\B1CONOC1=O

| product | reaction energy (kcal/mol) | kind |
|---|---|---|
| C/C([SiH3])=N\B1CONO1.[C-]#[O+] | -9.2 ± 0.8 | loss of carbon monoxide |
| CC1=N[BH-]2CONOC2=[O+][SiH2]1 | -3.2 ± 0.8 |  |
| C/C([SiH3])=N\[BH-](C#[O+])CON=O | 19.6 ± 0.8 |  |
| CC(=[SiH2])NB1CONOC1=O | 16.9 ± 0.8 | [1,3] hydrogen shift |

# COc1ccc(C[SiH2]NC(C)=O)cc1

| product | reaction energy (kcal/mol) | kind |
|---|---|---|
| COc1ccc(C[SiH2]/N=C(\C)O)cc1 | 14.7 ± 1.0 | [1,3] hydrogen shift |

# S=C1COCC1CBr

| product | reaction energy (kcal/mol) | kind |
|---|---|---|
| SC1=C(CBr)COC1 | 1.5 ± 0.6 |  |
| [S-]C1=C(CBr)C[OH+]C1 | 46.9 ± 0.6 | hydrogen shift |
| S=CCOC/C=C/Br | 26.9 ± 0.6 |  |
| S=C1COCCC1Br | -1.4 ± 0.6 |  |
| CC(CBr)C(=S)C=O | -2.1 ± 0.6 |  |